Easiest reactions found, calculated (gas phase, no zero-point energy; products apart; closed-shell steps only; from a machine-learned potential)

# COC1(C(C)=O)CC1
- C=CC(OC)C(C)=O: reaction energy -1.7 ± 0.3 kcal/mol, activation energy 62.3 ± 0.3 kcal/mol
- C=C(O)C1(OC)CC1: reaction energy 11.8 ± 0.3 kcal/mol, activation energy 67.8 ± 0.3 kcal/mol  ([1,3] hydrogen shift)
- C=O.CC(O)=C1CC1: reaction energy 32.1 ± 0.3 kcal/mol, activation energy 70.6 ± 0.3 kcal/mol  (loss of formaldehyde)
- C=C=O.COC1CC1: reaction energy 32.2 ± 0.3 kcal/mol, activation energy 88.1 ± 0.3 kcal/mol  (loss of ketene)

---

# CN1NC12NCC2=O
- C=NNC1=C(O)CN1: reaction energy 4.1 ± 0.6 kcal/mol, activation energy 46.4 ± 0.6 kcal/mol

---

# C[C@H](F)[C@@](C)(Br)/C=C/N
- C/C(=C\[C@H](N)Br)[C@H](C)F: reaction energy 0.3 ± 0.6 kcal/mol, activation energy 22.9 ± 0.6 kcal/mol  ([1,3] shift of a group)
- C/C(=C/[C@@H](N)Br)[C@H](C)F: reaction energy 1.3 ± 0.6 kcal/mol, activation energy 23.0 ± 0.7 kcal/mol  ([1,3] shift of a group)
- C/C(Br)=C/CN.C=CF: reaction energy 33.8 ± 0.6 kcal/mol, activation energy 68.2 ± 0.6 kcal/mol
- C/C(Br)=C\CN.C=CF: reaction energy 35.0 ± 0.6 kcal/mol, activation energy 73.2 ± 0.6 kcal/mol